Isomers by computed energy, kJ/mol (gas phase, no zero-point energy; best shapes found; from a machine-learned potential, ±3 kJ/mol)

isomer,energy
C=C(CC([O-])N(C)C)SC,0
C=C([CH-]C(O)N(C)C)SC,46
CS[C-]1COC(N(C)C)C1,74
[CH-]=C(CC(O)N(C)C)SC,78
C=C(OC([CH2-])N(C)C)SC,178